Lowest calculated barriers found (gas phase, electronic energies; reactants and products apart; closed-shell steps only)

**N=C1NC=C1F**
- N=C=C(F)C=N: Ea = 27.1 ± 0.4 kcal/mol; energy change -4.0 ± 0.4 kcal/mol
- N#CN/C=C/F: Ea = 67.7 ± 0.5 kcal/mol; energy change -20.0 ± 0.4 kcal/mol
- FC12[CH-][NH+]=C1N2: Ea = 68.6 ± 0.4 kcal/mol; energy change 66.3 ± 0.4 kcal/mol
- NC1=NC=C1F: Ea = 72.3 ± 0.4 kcal/mol; energy change 19.3 ± 0.4 kcal/mol
- N=C1N2CC12F: Ea = 80.4 ± 2.0 kcal/mol; energy change 18.9 ± 0.4 kcal/mol
**C=C/C(N=O)=N\C=C(\C)N**
- C=CC(N=O)/N=C\C(C)=N: Ea = 41.3 ± 0.7 kcal/mol; energy change 13.8 ± 0.7 kcal/mol
**C[C@H]1C(O)=C[C@H]1C=O**
- C/C=C(O)/C=C\C=O: Ea = 29.0 ± 0.3 kcal/mol; energy change -14.2 ± 0.3 kcal/mol
- C/C=C(O)\C=C\C=O: Ea = 36.0 ± 0.3 kcal/mol; energy change -11.5 ± 0.3 kcal/mol
- C[C@H]1C(=O)[C@H]2[C@@H](O)[C@H]21: Ea = 45.6 ± 0.3 kcal/mol; energy change 3.6 ± 0.3 kcal/mol
- C[C@H]1C(=O)C[C@H]1C=O: Ea = 67.1 ± 0.3 kcal/mol; energy change -13.6 ± 0.3 kcal/mol
- C=C(O)C(C)C=C=O: Ea = 70.9 ± 2.0 kcal/mol; energy change -6.2 ± 0.3 kcal/mol
- CC1C(O)=C/C1=C/O: Ea = 71.4 ± 0.4 kcal/mol; energy change 8.1 ± 0.3 kcal/mol
- CCC(C=O)C=C=O: Ea = 77.1 ± 0.3 kcal/mol; energy change -10.8 ± 0.3 kcal/mol
**CC(C)C(C)(C)C(C)(C)S**
- CC(C)=S.CC(C)C(C)C: Ea = 69.3 ± 0.7 kcal/mol; energy change 10.5 ± 0.7 kcal/mol
- C.CC(=S)C(C)(C)C(C)C: Ea = 77.8 ± 0.7 kcal/mol; energy change 8.9 ± 0.7 kcal/mol
- C=C(C)S.CC(C)C(C)C: Ea = 104.5 ± 0.8 kcal/mol; energy change 14.9 ± 0.7 kcal/mol
**C1OP1.CP1CC1(O)Cl**
- COPOC1(Cl)CP1C: Ea = 40.7 ± 0.6 kcal/mol; energy change -40.1 ± 0.6 kcal/mol
**COSC**
- C=S.CO: Ea = 55.1 ± 0.3 kcal/mol; energy change 11.5 ± 0.3 kcal/mol
- [CH2-][SH+]OC: Ea = 65.7 ± 0.3 kcal/mol; energy change 37.5 ± 0.3 kcal/mol
- C.C=[O+][S-]: Ea = 76.1 ± 2.0 kcal/mol; energy change 45.2 ± 0.3 kcal/mol
**C=C1C=[C-][O+]=C1C**
- C#CC(=C)C(C)=O: Ea = 9.2 ± 0.3 kcal/mol; energy change -40.2 ± 0.3 kcal/mol
- CC1=C(C=C=O)C1: Ea = 39.3 ± 0.4 kcal/mol; energy change -21.9 ± 0.4 kcal/mol
**C[C@H]1C2=C(C2)[C@H]1C**
- C/C=C1\C\C1=C/C: Ea = 42.9 ± 2.1 kcal/mol; energy change -49.6 ± 0.4 kcal/mol
**C=NC1(O)CCNC1(C)C**
- C=C(C)NCC/C(O)=N/C: Ea = 52.0 ± 0.7 kcal/mol; energy change 2.4 ± 0.7 kcal/mol
- C=NC(=O)CCNC(C)C: Ea = 80.8 ± 0.7 kcal/mol; energy change 3.1 ± 0.7 kcal/mol
- C=NC(=O)C(C)(C)NCC: Ea = 81.0 ± 0.7 kcal/mol; energy change 1.9 ± 0.7 kcal/mol
- C=N.CC1(C)NCCC1=O: Ea = 82.9 ± 0.7 kcal/mol; energy change 11.9 ± 0.7 kcal/mol
- C.C=NC1(O)CCN=C1C: Ea = 85.3 ± 2.1 kcal/mol; energy change 11.6 ± 0.7 kcal/mol
**BC=C=O.COSC(C)F**
- CC(F)S.COBC=C=O: Ea = 32.8 ± 0.7 kcal/mol; energy change -54.2 ± 0.7 kcal/mol
- C.CC(F)SOBC=C=O: Ea = 52.1 ± 0.7 kcal/mol; energy change -49.1 ± 0.7 kcal/mol
- BCC(=O)COSC(C)F: Ea = 75.2 ± 0.7 kcal/mol; energy change -7.4 ± 0.7 kcal/mol
- BCC(=O)C(C)(F)SOC: Ea = 75.5 ± 0.7 kcal/mol; energy change -9.0 ± 0.7 kcal/mol
- BCC(=O)CC(F)SOC: Ea = 77.5 ± 0.7 kcal/mol; energy change -8.3 ± 0.7 kcal/mol
**N=C1CC1=N**
- CC(=N)C#N: Ea = 62.0 ± 0.3 kcal/mol; energy change -51.8 ± 0.3 kcal/mol
**CN(S)C1(F)CO1**
- C/[N+]([S-])=C(\F)CO: Ea = 25.0 ± 0.5 kcal/mol; energy change -9.5 ± 0.5 kcal/mol
- CN(S)C(=O)CF: Ea = 53.7 ± 0.5 kcal/mol; energy change -27.4 ± 0.5 kcal/mol